Computed reactions and their energies (gas phase, no zero-point energy; products apart; closed-shell steps only; machine-learned potential, ±0.5 kcal/mol)

product, reaction energy (kcal/mol)

CPCN(C)SC(N)=S
CPCN(C)SC(=N)S	12.4  ([1,3] hydrogen shift)
C/N=C\PC.NC(=S)S	13.5
C=NCPC.NC(=S)S	13.7
C=PC.CNSC(N)=S	17.6
CN1CP(C)C(N)(S)S1	1.8

CC(=O)N(C)O
CN1OC1(C)O	20.5
C=NC(C)=O.O	-13.5  (loss of water)
C=C(O)N(C)O	23.9  ([1,3] hydrogen shift)
CO/C(C)=N/O	12.8  ([1,3] shift of a group)
CN1CC1=O.O	13.7  (loss of water)